Computed activation energies (gas phase, no zero-point energy; closed-shell steps only)

CNCC1(C(C)C)CNC1

| product | barrier (kcal/mol) |
|---|---|
| C=NC.CC(C)C1CNC1 | 83 ± 2 |

CC(=O)O[C@@H](N)[C@@H](C)O

| product | barrier (kcal/mol) |
|---|---|
| C/C(O)=C/N.CC(=O)O | 35 ± 1 |
| C=CC(N)OC(C)=O.O | 78 ± 1 |
| C=C(O)O[C@@H](N)[C@@H](C)O | 79 ± 1 |
| C/C=C(/N)OC(C)=O.O | 82 ± 1 |